Addition, calculated (gas phase, electronic energies; relative to separate molecules; closed-shell steps only; ±3 kJ/mol)

barrier, reaction energy in kJ/mol
- C/N=C1/SC1=S.OC#CC=S → C/N=C1/SC1SC(O)=C=C=S: 78, -181
- CCC=C=N.N1=NON1 → CCC(C#N)N1NNO1: 115, -47
- N#C/C=N\CO.O=CC(=O)CO → N=C(/C=N\CO)OCC(=O)C=O: 240, -36
- O=C1C(F)=C1S.PC(Cl)=C=CCl → OC1=C(S)C1(F)/C(=C/Cl)C(=P)Cl: 98, -134
- C/N=C(/Cl)C#N.C=C(N)BCN → C=C(N)B(CN)N=C=C(Cl)NC: 221, -96
- COC(=S)CO.SCC1CS1 → CO[C@@](S)(CO)SC[C@@H]1CS1: 142, -21